Loss of methanethiol: 6 computed examples (electronic energies, gas phase; products apart; closed-shell steps only; ±0.7 kcal/mol)

barrier, reaction energy in kcal/mol
C=C(N)C(=C=O)C(O)(O)SC → C=C(N)C(=C=O)C(=O)O.CS: 37.2, -5.3
CS[C@@H](C)C[C@](C)(O)SC → CS.CSC(C)CC(C)=O: 47.9, 9.7
CS/C(O)=C(\C)Cl → CC(Cl)=C=O.CS: 49.4, 25.0
CCC(CC)(SC)SN → C/C=C(\CC)SN.CS: 59.4, 22.0
C=C(Br)CC1(SC)NN1 → C=C(Br)CC1=NN1.CS: 65.8, 31.8
CS[C@@H](C)C[C@](C)(O)SC → C=CCC(C)(O)SC.CS: 71.2, 22.5